Calculated reactions (gas phase, no zero-point energy; relative to separate molecules; closed-shell steps only)

CN(P)CCO.N=C(S)Cl

| product | barrier (kcal/mol) | kind |
|---|---|---|
| CN(CCO)PCl.N=CS | 40 ± 1 |  |

C/C(=C/F)ON.ON1C=C1

| product | barrier (kcal/mol) | kind |
|---|---|---|
| C=C(ON)[C@H](F)[C@@H]1C=N1.O | 19 ± 1 |  |
| C/C(ON)=C(/F)C1C=N1.O | 23 ± 1 |  |

C=C1CCCC(C)S1

| product | barrier (kcal/mol) | kind |
|---|---|---|
| C=CCCCC(C)=S | 53 ± 1 |  |
| C/C=C/CCC(C)=S | 59 ± 1 |  |
| C/C=C\CCC(C)=S | 63 ± 1 |  |
| C=CCCCC(=C)S | 74 ± 2 |  |
| C[C@H]1CCC[C@]12CS2 | 74 ± 2 |  |
| C#CCCCC(C)S | 90 ± 2 |  |
| C=C=CCCC(C)S | 91 ± 1 |  |

C=C(Br)C(O)F.NC(O)=C=C=S

| product | barrier (kcal/mol) | kind |
|---|---|---|
| C=C(Br)C(F)OC(=S)/C=C(\N)O | 28 ± 1 | addition |
| N/C(O)=C/C(=S)C/C(Br)=C(/O)F | 33 ± 1 | addition |
| NC(O)=C=CSC/C(Br)=C(/O)F | 45 ± 1 | addition |

C=CNC(NOC)SC(C)=S

| product | barrier (kcal/mol) | kind |
|---|---|---|
| CC=N.CO/N=C/SC(C)=S | 40 ± 1 |  |
| C=C1SCCNC(NOC)S1 | 54 ± 1 |  |
| C=CNC(=N)SC(C)=S.CO | 63 ± 1 | loss of methanol |
| C=CNC(N)SC(C)=S.C=O | 65 ± 2 | loss of formaldehyde |

C=NC(C)(C)C(C)CC

| product | barrier (kcal/mol) | kind |
|---|---|---|
| C/C=C\C.CN=C(C)C | 56 ± 1 |  |
| C#N.CCC(C)C(C)C | 74 ± 2 | loss of hydrogen cyanide |

C=C(S)NO

| product | barrier (kcal/mol) | kind |
|---|---|---|
| C/C(S)=[NH+]\[O-] | 31 ± 1 | [1,4] hydrogen shift |
| C=C([S-])[NH2+]O | 33 ± 1 | [1,3] hydrogen shift |
| CC(=S)NO | 46 ± 1 | [1,3] hydrogen shift |
| C/C(S)=N/O | 51 ± 1 | [1,3] hydrogen shift |
| C=C([SH2+])[N-]O | 64 ± 1 | [1,3] hydrogen shift |
| CC1(S)NO1 | 67 ± 1 |  |
| C=C(O)NS | 74 ± 1 |  |

CNNS.OC(Br)N=S

| product | barrier (kcal/mol) | kind |
|---|---|---|
| CN[NH+]([S-])SNC(O)Br | 17 ± 1 |  |